Computed reactant, transition state and product (gas phase, no zero-point energy; ±0.6 kcal/mol)

C[C@@H]1C=CC[C@]1(N)Br → CC1C=CCC1=[NH2+].[Br-] (dissociation)

18
reactant, positions in Å
C -0.9 0.1 1.9
C -0.4 0.5 0.5
C -1.4 0.6 -0.6
C -0.9 0.2 -1.8
C 0.5 -0.2 -1.7
C 0.7 -0.4 -0.2
N 2.0 -0.1 0.3
Br 0.2 -2.4 0.2
H -0.0 -0.1 2.6
H -1.4 -0.8 1.8
H -1.5 0.9 2.3
H 0.1 1.5 0.6
H -2.4 0.9 -0.4
H -1.5 0.2 -2.7
H 1.2 0.6 -2.0
H 0.8 -1.1 -2.3
H 2.7 -0.7 -0.2
H 2.1 -0.3 1.3

18
transition state, 15.9 kcal/mol above the reactant
C -0.8 0.0 1.8
C -0.3 0.7 0.5
C -1.3 0.8 -0.6
C -0.9 0.4 -1.7
C 0.5 -0.1 -1.7
C 0.8 0.0 -0.2
N 1.9 -0.3 0.4
Br 0.4 -3.0 0.1
H -0.0 -0.0 2.6
H -1.1 -1.0 1.6
H -1.6 0.5 2.2
H 0.1 1.7 0.8
H -2.3 1.3 -0.4
H -1.5 0.4 -2.7
H 1.2 0.4 -2.2
H 0.6 -1.2 -1.9
H 2.5 -1.0 -0.1
H 2.0 -0.3 1.4

18
product, 5.0 kcal/mol relative to the reactant
C -1.0 0.3 1.8
C -0.4 0.8 0.5
C -1.3 1.0 -0.6
C -1.0 0.3 -1.7
C 0.3 -0.4 -1.5
C 0.6 -0.2 -0.1
N 1.6 -0.7 0.6
Br 3.0 -2.6 -1.2
H -0.2 0.2 2.6
H -1.5 -0.6 1.7
H -1.7 1.0 2.2
H 0.2 1.8 0.7
H -2.2 1.6 -0.5
H -1.5 0.3 -2.6
H 1.1 -0.1 -2.1
H 0.2 -1.5 -1.7
H 2.2 -1.4 0.0
H 1.7 -0.5 1.5

Changing bonds at start, saddle and product (Å; atoms numbered as listed): C6–Br8 2.05, 3.06, 3.65


C#CNC(S)(CF)SC → C=C=N.CSC(=S)CF

17
reactant, positions in Å
C 0.2 2.1 -2.1
C 0.2 1.0 -1.6
N 0.2 -0.3 -1.1
C 0.7 -0.4 0.3
S 2.5 -0.0 0.5
C 0.5 -1.9 0.7
F 1.0 -2.7 -0.3
S -0.2 0.7 1.5
C -1.9 0.5 1.0
H 0.2 3.1 -2.5
H 0.5 -1.0 -1.7
H 2.3 1.2 0.0
H -0.6 -2.1 0.8
H 1.0 -2.1 1.6
H -2.2 -0.6 1.0
H -2.0 0.8 -0.1
H -2.5 1.1 1.6

17
transition state, 28.3 kcal/mol above the reactant
C 1.1 2.0 -1.7
C 0.3 0.9 -1.8
N 0.1 -0.2 -1.1
C 0.7 -0.3 0.3
S 2.3 0.3 0.4
C 0.5 -1.8 0.6
F 1.0 -2.6 -0.4
S -0.3 0.7 1.4
C -2.0 0.2 1.1
H 1.0 3.0 -1.9
H 0.1 -1.0 -1.7
H 2.0 1.4 -1.1
H -0.6 -2.0 0.7
H 1.0 -2.0 1.6
H -2.2 -0.8 1.4
H -2.3 0.4 0.0
H -2.6 0.9 1.7

17
product, -5.4 kcal/mol relative to the reactant
C 0.6 2.1 -1.9
C 0.1 0.9 -2.0
N -0.5 -0.2 -2.0
C 1.1 -0.4 1.0
S 2.7 0.0 0.7
C 0.5 -1.8 0.7
F 1.5 -2.6 0.1
S 0.1 0.8 1.6
C -1.6 0.1 1.5
H 0.3 2.9 -2.5
H -0.2 -0.9 -2.6
H 1.4 2.2 -1.2
H -0.3 -1.7 0.1
H 0.2 -2.2 1.7
H -1.7 -0.8 2.1
H -1.8 -0.1 0.5
H -2.3 0.9 1.9

Bond lengths, start to saddle to product (Å; atoms in order): N3–C4 1.45, 1.54, 3.38; S5–H12 1.34, 1.88, 3.13; C1–H12 3.10, 1.21, 1.08


C=C(C)COC(C)=N → C=C(C)CNC(C)=O ([3,3] sigmatropic shift)

19
reactant, positions in Å
C 0.1 -1.2 -0.2
O -1.1 -0.6 -0.7
C -1.1 0.6 -1.3
N -2.2 1.2 -1.5
C 0.2 1.1 -1.9
C 0.6 -0.5 1.1
C -0.4 -0.4 2.2
C 1.9 -0.1 1.2
H 0.9 -1.1 -1.0
H -0.1 -2.2 0.0
H -3.0 0.7 -1.0
H 0.6 0.4 -2.6
H -0.0 2.0 -2.4
H 0.9 1.2 -1.1
H 0.0 0.1 3.0
H -1.3 0.2 1.8
H -0.8 -1.4 2.5
H 2.6 -0.2 0.3
H 2.2 0.4 2.1

19
transition state, 35.3 kcal/mol above the reactant
C 0.3 -1.5 0.1
O -0.9 -0.6 -1.2
C -0.4 0.6 -1.3
N -0.6 1.5 -0.4
C 0.6 0.8 -2.4
C 0.2 -0.5 1.2
C -0.9 -0.7 2.2
C 0.8 0.7 1.0
H 1.1 -1.4 -0.5
H -0.2 -2.4 0.2
H -1.4 1.2 0.2
H 0.2 0.4 -3.3
H 0.8 1.9 -2.5
H 1.5 0.3 -2.2
H -1.0 0.2 2.8
H -1.8 -0.9 1.8
H -0.6 -1.5 2.9
H 1.6 0.8 0.3
H 0.7 1.5 1.7

19
product, -18.7 kcal/mol relative to the reactant
C 1.7 -1.0 0.8
O -2.3 0.7 -1.9
C -1.2 0.7 -1.5
N -0.9 1.2 -0.2
C -0.0 0.1 -2.3
C 0.6 -0.3 1.1
C -0.5 -0.9 2.0
C 0.3 1.0 0.5
H 2.5 -0.6 0.2
H 1.9 -2.0 1.3
H -1.7 1.5 0.3
H -0.4 -0.2 -3.2
H 0.7 0.9 -2.4
H 0.4 -0.7 -1.8
H -0.7 -0.2 2.8
H -1.5 -1.0 1.4
H -0.3 -1.8 2.4
H 1.2 1.3 -0.2
H 0.3 1.8 1.3

Bond lengths, start to saddle to product (Å; atoms in order): C1–O2 1.43, 2.01, 5.17; N4–C8 5.00, 2.17, 1.45